[R]CCC([SiH3])Cl (loss of hydrogen chloride): calculated barriers for 5 substituents R (electronic energies, gas phase; products apart; closed-shell steps only; lowest routes found; from a machine-learned potential)

R = acetoxy: CC(=O)OCCC([SiH3])Cl → CC(=O)OC/C=C/[SiH3].Cl

| R | barrier (kcal/mol) | reaction energy (kcal/mol) |
|---|---|---|
| fluoromethyl | 57.4 ± 0.5 | 16.5 ± 0.5 |
| acetoxy | 57.4 ± 0.6 | 16.9 ± 0.6 |
| benzyl | 55.7 ± 0.8 | 16.3 ± 0.8 |
| dimethylphosphino | 56.2 ± 0.6 | 14.5 ± 0.6 |
| H | 54.6 ± 0.3 | 15.4 ± 0.4 |